Calculated reactions (electronic energies, gas phase; closed-shell steps only; machine-learned potential)

# OB(O)[C@H](O)[C@@H](O)CC1CCC1

| product | barrier (kcal/mol) |
|---|---|
| O/C=C\CC1CCC1.OB(O)O | 41 ± 1 |
| C=C.C=CC[C@H](O)[C@@H](O)B(O)O | 76 ± 2 |
| O.OB(O)C(O)/C=C/C1CCC1 | 78 ± 1 |
| C=CCCC[C@H](O)[C@@H](O)B(O)O | 80 ± 2 |
| O.OB(O)/C=C(/O)CC1CCC1 | 84 ± 1 |
| O=CC(O)CC1CCC1.OBO | 103 ± 1 |

* * *

# C=CNC(C)(C)CCCl

| product | barrier (kcal/mol) |
|---|---|
| CC(C)=CCCl.CC=N | 55 ± 1 |
| C=C(C)CCCl.CC=N | 55 ± 1 |
| C=CNC(C)(C)C=C.Cl | 58 ± 1 |
| C/C=N/C(C)(C)CCCl | 62 ± 1 |
| C=C(C)CCCl.C=CN | 80 ± 1 |
| C=CN=C(C)C.CCCl | 101 ± 1 |
| C.C=C/N=C(\C)CCCl | 103 ± 1 |

* * *

# C[C@@](N)(O)[C@@]1(C)COCO1

| product | barrier (kcal/mol) |
|---|---|
| CC(=O)C1(C)COCO1.N | 44 ± 1 |
| CC(=N)C1(C)COCO1.O | 56 ± 1 |
| C.CC1(C(=N)O)COCO1 | 90 ± 2 |